Isomers by computed energy, eV (gas phase, no zero-point energy; best shapes found; machine-learned potential, ±0.03 eV)

NCCC(C=O)N=C=S < N=CCC(CO)N=C=S < S=C=NC1CCNOC1 < C=C(CCNO)N=C=S < C=C(CC[NH2+][O-])N=C=S
0.00, 0.06, 1.19, 1.60, 2.38

CN/C(C)=C(\O)C(C)C < COC(C(C)=N)C(C)C < CO/C(=C(/C)N)C(C)C
0.00, 0.09, 0.28

C/C=C/C1(Cl)C=C1C < C/C=C\C1(Cl)C=C1C < C=C1[C@@H]2[C@@H](CC)[C@@]12Cl
0.00, 0.10, 0.44

C[C@@H]1CON[C@@H]1Br ≈ CC1(Br)CNOC1 < C/C(=C/NO)CBr
0.00, 0.00, 0.31